Calculated reactions (electronic energies, gas phase; relative to separate molecules; from a machine-learned potential)

{"reactant": "FC(=S)C1(CS)CN1", "reactions_kcal_mol": [{"product": "C=[NH+]/C(CS)=C(\\F)[S-]", "barrier": 35, "error": 1, "type": "ring opening"}, {"product": "F[C@]1([S-])SC[C@]12C[NH2+]2", "barrier": 36, "error": 1}, {"product": "C=[NH+]/C(CS)=C(/F)[S-]", "barrier": 40, "error": 1, "type": "ring opening"}, {"product": "F[C@]1(S)SC[C@@]12CN2", "barrier": 45, "error": 1}, {"product": "N=C/C(CS)=C(/F)S", "barrier": 52, "error": 2}, {"product": "C=N/C(CS)=C(/F)S", "barrier": 55, "error": 1}, {"product": "F[C@]1(S)N2C[C@]21CS", "barrier": 60, "error": 1}]}

{"reactant": "CC#C/C=C\\N.O=CCN=O", "reactions_kcal_mol": [{"product": "CC#C[C@H](C=N)[C@@H](O)CN=O", "barrier": 18, "error": 1, "type": "addition"}, {"product": "CC1=C=C[C@H](N)O[C@H]1CN=O", "barrier": 24, "error": 1, "type": "[4+2] cycloaddition"}, {"product": "CC1=C=C[C@H](N)[C@H](CN=O)O1", "barrier": 41, "error": 1, "type": "[4+2] cycloaddition"}, {"product": "CC#CC(CN)O/C=C\\N=O", "barrier": 43, "error": 1, "type": "addition"}, {"product": "CC(=C=CCN)C(=O)CN=O", "barrier": 53, "error": 1, "type": "addition"}]}

{"reactant": "CC(C)CNC=S", "reactions_kcal_mol": [{"product": "CC(C)C/N=C/S", "barrier": 39, "error": 1, "type": "[1,3] hydrogen shift"}, {"product": "C=C(C)C.N=CS", "barrier": 59, "error": 1}, {"product": "C[C@H]1CN[C@@H](S)C1", "barrier": 75, "error": 1}, {"product": "CCC(C)SC=N", "barrier": 92, "error": 1}, {"product": "C[C@H]1C[NH2+][C@@H]([S-])C1", "barrier": 96, "error": 1}, {"product": "C=NC=S.CCC", "barrier": 99, "error": 1}]}

{"reactant": "CC1=C(C)C1=S.OC(Cl)CCCl", "reactions_kcal_mol": [{"product": "C/C=C(\\C)[C]SCl.O=CCCCl", "barrier": 33, "error": 1}, {"product": "CC(=C=S)C(C)Cl.O=CCCCl", "barrier": 34, "error": 1}]}